[R]C(C)CN (loss of ammonia): computed barriers against R (gas phase, electronic energies; products apart; closed-shell steps only; lowest routes found; from a machine-learned potential)

R = cyano: CC(C#N)CN → C=C(C)C#N.N

| R | barrier (kcal/mol) | reaction energy (kcal/mol) |
|---|---|---|
| formyl | 57.0 ± 0.4 | +10.2 ± 0.4 |
| acetyl | 60.7 ± 0.5 | +11.9 ± 0.5 |
| cyano | 60.8 ± 0.4 | +13.9 ± 0.4 |
| methylsulfonyl | 63.1 ± 0.6 | +16.1 ± 0.6 |
| trifluoromethyl | 63.6 ± 0.6 | +15.5 ± 0.6 |
| difluoromethyl | 63.8 ± 0.5 | +13.9 ± 0.5 |
| ethynyl | 65.1 ± 0.4 | +12.2 ± 0.4 |
| silyl | 65.7 ± 0.4 | +12.4 ± 0.3 |
| vinyl | 66.0 ± 0.4 | +9.3 ± 0.4 |
| dimethylphosphino | 66.0 ± 0.5 | +12.2 ± 0.5 |
| dihydroxyboryl | 66.8 ± 0.5 | +16.4 ± 0.5 |
| propynyl | 66.9 ± 0.5 | +11.8 ± 0.5 |
| trimethylsilyl | 67.0 ± 0.6 | +11.6 ± 0.6 |
| chloromethyl | 67.5 ± 0.4 | +14.0 ± 0.4 |
| fluoromethyl | 68.7 ± 0.4 | +13.9 ± 0.4 |
| methoxymethyl | 68.8 ± 0.5 | +13.0 ± 0.5 |
| isopropenyl | 69.5 ± 0.5 | +9.8 ± 0.5 |
| oxiranyl | 69.8 ± 0.5 | +12.8 ± 0.5 |
| 2-thienyl | 70.6 ± 0.6 | +11.1 ± 0.6 |
| mercapto | 70.7 ± 0.4 | +13.5 ± 0.3 |
| propargyl | 71.1 ± 0.5 | +13.6 ± 0.5 |
| allyl | 71.5 ± 0.5 | +11.5 ± 0.5 |
| cyanomethyl | 72.3 ± 0.5 | +14.5 ± 0.5 |
| tert-butyl | 73.3 ± 0.6 | +11.3 ± 0.6 |
| cyclopropyl | 73.6 ± 0.5 | +12.3 ± 0.5 |
| 2-hydroxyethyl | 73.7 ± 0.5 | +13.5 ± 0.5 |
| phenyl | 73.7 ± 0.7 | +12.1 ± 0.7 |
| isopropyl | 74.7 ± 0.5 | +11.4 ± 0.5 |
| ethyl | 74.7 ± 0.5 | +11.6 ± 0.4 |
| benzyl | 75.3 ± 0.8 | +12.6 ± 0.8 |
| methoxy | 76.8 ± 0.4 | +8.7 ± 0.4 |